Calculated relative energies of isomers, kcal/mol (gas phase, electronic energies; best shapes found; from a machine-learned potential, ±0.6 kcal/mol)

C=CC(Br)C(=C)CC < C=C=CC(C)(Br)CC < C=C1[C@@H](Br)[C@]1(C)CC
0.0, 8.1, 16.4

CC1(Br)CCN(CO)C1 < CC1(Br)CCCN(O)C1 < CCCC(C)(Br)CN=O
0.0, 21.8, 43.1

C[C@@H]1S[C@@]1(N)CO < NC1(S)CCOC1 < C=CC(N)(S)CO < C[C@@H]1OC[C@]1(N)S < C=CC([NH3+])([S-])CO
0.0, 0.8, 8.2, 15.8, 22.6

C[C@@]1(Cl)C[C@@H](O)CO1 < CC(C)(Cl)OCC=O < CC(CCl)OCC=O < CC(C)(Cl)O/C=C/O
0.0, 9.9, 16.7, 18.5

O=C1[C@@H]2CC[C@@]1(Br)N=N2 < N=C(Br)C(=O)C1CC=N1 < O=C1C(Br)=NN2CCC12 < [O-]C1=C2CC[N+]2=NC1Br < OC1=C(Br)[N-][N+]2=CCC12
0.0, 5.8, 9.8, 29.7, 54.2

C=C(CO)CNCN < CC1(CO)CN1CN < C/C(C[O-])=[N+](\C)CN
0.0, 3.7, 27.4

CCC1COB(O)O1 < CC/C=C/OB(O)O < C=C(C)COB(O)O < C=CCCOB(O)O < OB(O)OC1CCC1 < OB(O)OCC1CC1
0.0, 4.8, 8.1, 11.3, 11.9, 17.0

CC(NS)C(=N)NN < CC(NS)/C(N)=N\N < C/C(NS)=C(\N)NN
0.0, 0.5, 11.2

O=C=C=CC1(Cl)CCC1=O < C#CC(=O)C1(Cl)CCC1=O < C#CC(=O)OC(=C)C(=C)Cl < C#CC(=O)OC1=C(Cl)CC1 < C#CC(=O)O[C@@H]1[C@@H]2C[C@]12Cl
0.0, 0.5, 2.6, 8.8, 35.1

C[C@@H]1CCN[C@@H]1NS < CCCCN/C=N/S < CC(/C=N/S)CCN
0.0, 2.0, 6.1